Computed reactions, easiest found (gas phase, electronic energies; reactants and products apart; closed-shell steps only)

Reactions of CCC1(C)[SiH2]S1
→ CCC1(C)[SiH-][SH+]1: barrier 42 ± 1 kcal/mol, energy change 30 ± 1 kcal/mol  ([1,2] hydrogen shift)
→ CCC(C)[SiH]=S: barrier 43 ± 1 kcal/mol, energy change -11 ± 1 kcal/mol
→ C/C=C(\C)[SiH2]S: barrier 45 ± 1 kcal/mol, energy change -7 ± 1 kcal/mol
→ C=C(CC)[SiH2]S: barrier 46 ± 1 kcal/mol, energy change -5 ± 1 kcal/mol

Reactions of N/C=C1/CCS1.O=C(Br)/C=C\S
→ N[C@H]([C@@H]1CCS1)[C@@H](C=S)C(=O)Br: barrier 18 ± 1 kcal/mol, energy change -16 ± 1 kcal/mol  (addition)
→ NCC1(S/C=C\C(=O)Br)CCS1: barrier 33 ± 1 kcal/mol, energy change -20 ± 1 kcal/mol  (addition)
→ N/C=C1/CCS[C@@H](S)[C@H]1C(=O)Br: barrier 59 ± 1 kcal/mol, energy change -34 ± 1 kcal/mol

Reactions of CCC1C=C1.O=CC(=S)N=O
→ CC[C@@H]1[C@@H]2OC=C(N=O)S[C@H]12: barrier 7 ± 2 kcal/mol, energy change -59 ± 2 kcal/mol  ([4+2] cycloaddition)
→ CCC1=C[C@@H]1[C@H](O)C(=S)N=O: barrier 19 ± 2 kcal/mol, energy change -28 ± 2 kcal/mol  (addition)

Reactions of C=C=C(N)NO.CP/C=C\CO
→ C=C(/C(N)=N\O)C(CCO)PC: barrier 22 ± 1 kcal/mol, energy change -55 ± 1 kcal/mol  (addition)
→ C=C(/C(N)=N/O)C(CCO)PC: barrier 29 ± 1 kcal/mol, energy change -63 ± 1 kcal/mol  (addition)

Reactions of C=C[C@@H](Br)C[C@H](C)ON
→ Br.C=C/C=C/C(C)ON: barrier 48 ± 1 kcal/mol, energy change 17 ± 1 kcal/mol  (loss of hydrogen bromide)
→ C[C@H]1C[C@H](Br)CCNO1: barrier 55 ± 1 kcal/mol, energy change -18 ± 1 kcal/mol
→ C=CCC(Br)C=C.NO: barrier 68 ± 1 kcal/mol, energy change 19 ± 1 kcal/mol

Reactions of C/C=C(\Br)C=O.CN(N)C(=O)O
→ C[C@@H](OC(=O)N(C)N)[C@@H](Br)C=O: barrier 25 ± 1 kcal/mol, energy change -12 ± 1 kcal/mol  (addition)
→ C/C=C(\Br)C(O)NN(C)C(=O)O: barrier 37 ± 1 kcal/mol, energy change -11 ± 1 kcal/mol  (addition)
→ C[C@@H](NN(C)C(=O)O)[C@@H](Br)C=O: barrier 37 ± 1 kcal/mol, energy change -17 ± 1 kcal/mol  (addition)
→ C/C=C\Br.CN(N)C(=O)OC=O: barrier 68 ± 1 kcal/mol, energy change 6 ± 1 kcal/mol